Calculated reactions and barriers (gas phase, electronic energies; relative to separate molecules; products apart, ions in contact; closed-shell steps only; machine-learned potential)

reactant: CC/C=C/[C:1]#[N+][CH2:2][O:3][CH3:4]
product: CC/C=C/[CH:1]=[N+]=[CH2:2].[O:3]=[CH2:4]
bonds: broken C2–O3, C4–H5; formed C1–H5
reaction energy: 8.0 ± 0.6 kcal/mol
barrier: 29.1 ± 0.6 kcal/mol

* * *

reactant: CCS/C(C)=C\[C:1](C)=C1\[CH2:2][O:3]1
product: CCS/C(C)=C\[C:1]1(C)C(=[O:3])[CH2:2]1
bonds: broken C2–O3; formed C1–C2
reaction energy: -10.0 ± 0.8 kcal/mol
barrier: 32.1 ± 2.2 kcal/mol

reactant: CC(=C1\CO1)/[CH:4]=C(/C)[S:3][CH2:2][CH3:1]
product: CC(=[S:3])[CH2:4]/C(C)=C1/CO1.[CH2:1]=[CH2:2]
bonds: broken C1–H5, C2–S3; formed C4–H5
reaction energy: 25.0 ± 0.8 kcal/mol
barrier: 49.3 ± 0.8 kcal/mol

reactant: CC(/C=[C:3](/C)[S:2][CH2:1]C)=C1\CO1
product: CC(/C=[CH:3]/C)=C1\CO1.C[CH:1]=[S:2]
bonds: broken C1–H4, S2–C3; formed C3–H4
reaction energy: 19.9 ± 0.8 kcal/mol
barrier: 78.1 ± 2.1 kcal/mol

* * *

reactant: CCCC[C@H](C)[C@H:1](NC)[Cl:2]
product: CCCCC(C)/[CH:1]=[NH+]/C.[Cl-:2]
bonds: broken C1–Cl2
reaction energy: 6.5 ± 0.7 kcal/mol
barrier: 22.1 ± 0.7 kcal/mol

reactant: CCCC[C@H:1](C)[C@@H:2](Cl)[NH:3]C
product: C/[N:3]=[CH:2]\Cl.CCCC[CH2:1]C
bonds: broken C1–C2, N3–H4; formed C1–H4
reaction energy: 20.3 ± 0.7 kcal/mol
barrier: 105.8 ± 0.7 kcal/mol

* * *

reactant: CC(C)([C:2]#C[CH3:1])[C:3]#[N:4]
product: CC1(C)[C:2](=C=[CH2:1])[C:3]1=[NH:4]
bonds: broken C1–H5; formed C2–C3, N4–H5
reaction energy: 43.2 ± 0.6 kcal/mol
barrier: 67.5 ± 0.6 kcal/mol

reactant: C[C:2](C)(C#C[CH3:1])[C:3]#N
product: C[C:2](C)=C=C=[CH2:1].N#[CH:3]
bonds: broken C1–H4, C2–C3; formed C3–H4
reaction energy: 35.1 ± 0.6 kcal/mol
barrier: 78.6 ± 0.6 kcal/mol

reactant: CC#C[C:1](C)([CH3:2])[C:3]#N
product: CC#C[C:1](C)=[CH2:2].N#[CH:3]
bonds: broken C1–C3, C2–H4; formed C3–H4
reaction energy: 25.0 ± 0.6 kcal/mol
barrier: 80.7 ± 0.6 kcal/mol

* * *

reactant: C/[CH:3]=C(\CBr)[SH:4].P[C:2]#[CH:1]
product: C[CH:3](C(CBr)=[S:4])/[CH:1]=[CH:2]/P
bonds: broken S4–H5; formed C1–C3, C2–H5
reaction energy: -36.6 ± 0.6 kcal/mol
barrier: 21.8 ± 0.7 kcal/mol

reactant: P[C:2]#[CH:1].S/[C:4](=C/[CH3:3])CBr
product: P/[CH:2]=[CH:1]/[C:4](S)(C=[CH2:3])CBr
bonds: broken C3–H5; formed C1–C4, C2–H5
reaction energy: -30.1 ± 0.6 kcal/mol
barrier: 33.4 ± 0.7 kcal/mol

reactant: P[C:2]#[CH:1].S/[C:4](=C/[CH3:3])CBr
product: P[C:2](=[CH2:1])[C:4](S)(C=[CH2:3])CBr
bonds: broken C3–H5; formed C1–H5, C2–C4
reaction energy: -29.4 ± 0.6 kcal/mol
barrier: 34.2 ± 0.6 kcal/mol

reactant: C/C=C(\CBr)[SH:3].P[C:2]#[CH:1]
product: C/C=C(\CBr)[S:3][C:2](P)=[CH2:1]
bonds: broken S3–H4; formed C1–H4, C2–S3
reaction energy: -35.5 ± 0.6 kcal/mol
barrier: 57.7 ± 0.7 kcal/mol

* * *

reactant: C1CC2[CH:2]=[C:3]2C1.O=C1NNC1[OH:1]
product: O=C1NN[C@H]1[O:1][C@@H:2]1[C@H]2CCC[C@H:3]21
bonds: broken O1–H4; formed O1–C2, H4–C3
reaction energy: -53.7 ± 0.8 kcal/mol
barrier: 36.4 ± 0.8 kcal/mol

* * *

reactant: CCC[C@@:2](C#[C:1]C)([C@H](C)S)[Br:3]
product: CCC[C:2](=C=[C:1](C)[Br:3])C(C)S
bonds: broken C2–Br3; formed C1–Br3
reaction energy: -0.1 ± 0.8 kcal/mol
barrier: 40.4 ± 0.8 kcal/mol

reactant: CCC[C@@:2](C#C[CH3:1])([C@H](C)S)[Br:3]
product: CCC[C:2](=C=C=[CH2:1])C(C)S.[BrH:3]
bonds: broken C1–H4, C2–Br3; formed Br3–H4
reaction energy: 27.8 ± 0.8 kcal/mol
barrier: 44.9 ± 0.8 kcal/mol

reactant: C[C@H](S)[C@:2](Br)(C#[C:1]C)[CH2:3][CH2:4]C
product: CC(S)[C:2](Br)=C=[CH:1]C.C[CH:4]=[CH2:3]
bonds: broken C2–C3, C4–H5; formed C1–H5
reaction energy: 26.9 ± 0.8 kcal/mol
barrier: 60.7 ± 0.8 kcal/mol

reactant: CC#C[C@:1](Br)(CCC)[C@H:2](C)[SH:3]
product: CC#C[CH:1](Br)CCC.C[CH:2]=[S:3]
bonds: broken C1–C2, S3–H4; formed C1–H4
reaction energy: 24.2 ± 0.8 kcal/mol
barrier: 79.7 ± 0.8 kcal/mol

reactant: CC#C[C@:1](Br)(CCC)[C@@H:2](S)[CH3:3]
product: CC#C[CH:1](Br)CCC.S[CH:2]=[CH2:3]
bonds: broken C1–C2, C3–H4; formed C1–H4
reaction energy: 26.9 ± 0.8 kcal/mol
barrier: 104.4 ± 0.8 kcal/mol

* * *

reactant: N[C@@H]1C[O:1][C@H:2]([NH2:3])C1
product: NC(C[OH:1])C[CH:2]=[NH:3]
bonds: broken O1–C2, N3–H4; formed O1–H4
reaction energy: 10.9 ± 0.5 kcal/mol
barrier: 56.2 ± 0.5 kcal/mol

reactant: N[C@H]1C[C@@H:3]([NH2:4])[O:2][CH2:1]1
product: NC(C[CH:3]=[O:2])[CH2:1][NH2:4]
bonds: broken C1–O2, C3–N4; formed C1–N4
reaction energy: 3.8 ± 0.5 kcal/mol
barrier: 73.8 ± 0.5 kcal/mol

reactant: N[C@@H]1C[C@H:1](N)[CH2:2][O:3]1
product: NC(C[C:1](N)=[CH2:2])[OH:3]
bonds: broken C1–H4, C2–O3; formed O3–H4
reaction energy: 1.5 ± 0.5 kcal/mol
barrier: 90.9 ± 0.5 kcal/mol

reactant: N[C@H]1OC[C@@H:2]([NH2:1])[CH2:3]1
product: NC(OC[CH:2]=[NH:1])[CH3:3]
bonds: broken N1–H4, C2–C3; formed C3–H4
reaction energy: 14.1 ± 0.5 kcal/mol
barrier: 99.6 ± 0.5 kcal/mol

reactant: N[C@@H]1CO[C@H:1]([NH2:2])[CH2:3]1
product: NC(CO[CH:1]=[NH:2])[CH3:3]
bonds: broken C1–C3, N2–H4; formed C3–H4
reaction energy: 4.6 ± 0.5 kcal/mol
barrier: 101.2 ± 0.5 kcal/mol

reactant: N[C@@H]1C[C@H:2]([NH2:1])[CH2:3]O1
product: NC(C[CH:2]=[NH:1])O[CH3:3]
bonds: broken N1–H4, C2–C3; formed C3–H4
reaction energy: 15.3 ± 0.5 kcal/mol
barrier: 104.4 ± 0.5 kcal/mol